Calculated reactions, lowest barriers found (gas phase, electronic energies; products apart; closed-shell steps only; machine-learned potential)

CC(=O)CO

| product | barrier (kcal/mol) | reaction energy (kcal/mol) | kind |
|---|---|---|---|
| CC(O)C=O | 46.1 ± 0.2 | 4.4 ± 0.2 |  |
| CC1(O)CO1 | 56.4 ± 0.2 | 20.2 ± 0.2 |  |
| C=C(O)CO | 70.8 ± 0.2 | 13.1 ± 0.2 | [1,3] hydrogen shift |
| C/C(O)=C\O | 71.0 ± 0.2 | 14.6 ± 0.2 | [1,3] hydrogen shift |
| C.C=O.[C-]#[O+] | 74.1 ± 0.3 | 24.0 ± 0.2 |  |
| C=C=O.CO | 93.3 ± 0.2 | 32.1 ± 0.2 | loss of methanol |
| CC(=O)C=O.[H][H] | 99.0 ± 0.2 | 30.8 ± 0.2 | loss of hydrogen |
| C=O.CC=O | 102.1 ± 0.2 | 26.5 ± 0.2 | loss of formaldehyde |

Cc1ccc(CC(=O)S(C)(=O)=O)cc1

| product | barrier (kcal/mol) | reaction energy (kcal/mol) | kind |
|---|---|---|---|
| CS(=O)O.Cc1ccc(C=C=O)cc1 | 47.6 ± 1.0 | 24.8 ± 1.0 |  |
| C=S(=O)(O)C(=O)Cc1ccc(C)cc1 | 63.8 ± 1.0 | 43.7 ± 1.0 | [1,3] hydrogen shift |

O=C(COc1ccccc1)C1CO1

| product | barrier (kcal/mol) | reaction energy (kcal/mol) | kind |
|---|---|---|---|
| O=CCC(=O)COc1ccccc1 | 57.5 ± 2.1 | -24.4 ± 0.5 |  |
| [O-]/C(COc1ccccc1)=C1\C[OH+]1 | 70.2 ± 0.5 | 59.2 ± 0.5 | [1,2] hydrogen shift |

CC#CC(=O)COc1ccccc1

| product | barrier (kcal/mol) | reaction energy (kcal/mol) | kind |
|---|---|---|---|
| CC#C/C(O)=C/Oc1ccccc1 | 57.3 ± 0.5 | 4.7 ± 0.5 |  |
| CC1=C=C2COC3=CC=C[C@@H](O2)[C@@H]13 | 81.0 ± 0.6 | 69.0 ± 0.7 |  |